Calculated relative energies of isomers, kJ/mol (gas phase, no zero-point energy; best shapes found; from a machine-learned potential, ±3 kJ/mol)

CCC/C(S)=C/C(=O)O  0
CCC/C(S)=C\C(=O)O  11
CCCC(=S)CC(=O)O  17

CCC1CC(=S)C(=O)O1  0
C=CCC(=S)C(=O)OC  87
C=C/C=C1/SC1(O)OC  195
C=CCOC(=C=S)OC  294

FC1(S)CCOC1  0
COCCC(F)=S  45
COC/C=C(\F)S  94

CC[N+](=C=C(C)[O-])C(C)(C)C  0
COC1[C]N(C(C)(C)C)CC1  40
CCN(C#COC)C(C)(C)C  112